Isomers by computed energy, kJ/mol (electronic energies, gas phase; best shapes found; from a machine-learned potential, ±2 kJ/mol)

isomer,energy
OSCC1OC=NO1,0
OSC1COC=NO1,20
C=C(ONC=O)SO,42
OCC1ON=COS1,43
C1O[C@H]2NO[C@@H]1SO2,54
O=NCO/C=C/SO,147
OSC1CO[C]NO1,154